Calculated barriers (electronic energies, gas phase; closed-shell steps only; from a machine-learned potential, ±0.8 kcal/mol)

O=C=C1C(=O)N=C[C@@H](O)[C@@H]1Cl

| product | barrier (kcal/mol) | kind |
|---|---|---|
| O=C=CC(Cl)/C(O)=C\N=C=O | 64 |  |
| O=C=C1[C@@H](Cl)[C@H]2C=N[C@]1(O)O2 | 65 |  |
| O=C=C=C(Cl)C(O)CN=C=O | 66 |  |
| O=C/C=N\C(=O)/C(C=O)=C\Cl | 76 |  |
| O=C=C1C(O)=NC=C(O)C1Cl | 85 | [1,5] hydrogen shift |
| O=C=C=C(Cl)C(O)/C=N\C=O | 92 |  |
| [C-]#[N+]C(=O)C(=C=O)C(Cl)C=O.[H][H] | 93 | loss of hydrogen |
| O=C=C(CCl)C(=O)/N=C\C=O | 98 |  |

CC/C(CN)=C(\C)CN

| product | barrier (kcal/mol) | kind |
|---|---|---|
| C=C(CC)/C(C)=C\N.N | 59 | loss of ammonia |
| CC[C@@]1([C@@H](C)CN)CN1 | 79 |  |
| C=C(C)/C(=C\C)CN.N | 83 | loss of ammonia |
| C=N.CC/C=C(\C)CN | 101 |  |
| C/C=C(\CC)CN.C=N | 103 |  |

CCOC/C(C)=C/ON

| product | barrier (kcal/mol) | kind |
|---|---|---|
| C/C(=C\ON)CO.C=C | 72 | loss of ethylene |
| CCOCC(C)=C=O.N | 76 | loss of ammonia |